Computed reactions, easiest found (electronic energies, gas phase; reactants and products apart; closed-shell steps only)

# C=C/C=C\CC#N.CP(C)C
  CP(C)CC/C=C\CCC#N   activation energy 2.41 ± 0.09 eV, energy change -0.90 ± 0.03 eV  (addition)


# C=C/C=C/c1cccs1.CP(C)C
  CP(C)CC/C=C\Cc1cccs1   activation energy 2.50 ± 0.10 eV, energy change -0.61 ± 0.04 eV  (addition)


# C=C/C=C\CF.CP(C)C
  CC(/C=C\CF)CP(C)C   activation energy 2.32 ± 0.09 eV, energy change -0.87 ± 0.03 eV  (addition)
  C=P(C)(C)C(C)/C=C\CF   activation energy 2.42 ± 0.09 eV, energy change +0.27 ± 0.03 eV  (addition)


# C=C/C=C/[N+](=O)[O-].CP(C)C
  C=C/C=C/N1OP(C)(C)(C)O1   activation energy 0.93 ± 0.03 eV, energy change -0.70 ± 0.03 eV  ([3+1] cycloaddition)
  C=C/C=C/N=O.CP(C)(C)=O   activation energy 1.38 ± 0.03 eV, energy change -1.92 ± 0.03 eV  (substitution at oxygen)